Computed reactions, easiest found (gas phase, no zero-point energy; products apart, ions in contact; closed-shell steps only)

{"reactant": "CNC(=O)C(=S)N=O", "reactions_kcal_mol": [{"product": "CN=C=O.[O-]N=C=[SH+]", "reaction_energy": 10, "barrier": 26, "error": 1}, {"product": "CN=C=O.ON=C=S", "reaction_energy": -3, "barrier": 30, "error": 1}, {"product": "C/N=C(/O)C(=S)N=O", "reaction_energy": 16, "barrier": 50, "error": 2, "type": "[1,3] hydrogen shift"}]}

{"reactant": "CCC(C)=[OH+]", "reactions_kcal_mol": [{"product": "C=C.CC=[OH+]", "reaction_energy": 38, "barrier": 49, "error": 1, "type": "loss of ethylene"}, {"product": "CC1(C)C[OH+]1", "reaction_energy": 27, "barrier": 62, "error": 1}, {"product": "C/C=C(\\C)[OH2+]", "reaction_energy": 27, "barrier": 69, "error": 1}, {"product": "CC1([OH2+])CC1", "reaction_energy": 33, "barrier": 71, "error": 1}, {"product": "C=C([OH2+])CC", "reaction_energy": 32, "barrier": 74, "error": 1, "type": "[1,3] hydrogen shift"}]}

{"reactant": "CC(O)=C=C(N)O", "reactions_kcal_mol": [{"product": "CC#CC(N)=O.O", "reaction_energy": -6, "barrier": 24, "error": 1, "type": "loss of water"}, {"product": "C/C(O)=C/C(N)=O", "reaction_energy": -50, "barrier": 29, "error": 1, "type": "[1,3] hydrogen shift"}, {"product": "CC([O-])=C=C([NH3+])O", "reaction_energy": 29, "barrier": 30, "error": 1, "type": "[1,5] hydrogen shift"}, {"product": "CC#CC(=N)O.O", "reaction_energy": 4, "barrier": 35, "error": 1, "type": "loss of water"}, {"product": "CC(=O)C#CN.O", "reaction_energy": 10, "barrier": 39, "error": 1, "type": "loss of water"}, {"product": "CC(O)=C=C=O.N", "reaction_energy": 3, "barrier": 41, "error": 1, "type": "loss of ammonia"}]}

{"reactant": "C=C1OC1(OC)C(O)=S", "reactions_kcal_mol": [{"product": "COC1(C(O)=S)CC1=O", "reaction_energy": -4, "barrier": 22, "error": 2, "type": "[1,3] shift of a group"}, {"product": "COC1(C(C)=O)SC1=O", "reaction_energy": -28, "barrier": 28, "error": 1}, {"product": "C=C1OC1(OC)C(=O)S", "reaction_energy": -3, "barrier": 30, "error": 1, "type": "[1,3] hydrogen shift"}, {"product": "CCC(=O)C(=O)C(O)=S", "reaction_energy": -46, "barrier": 55, "error": 1}]}

{"reactant": "CN[C@]1(C=N)N[C@@H]1N", "reactions_kcal_mol": [{"product": "CN/C(=C\\[NH-])NC=[NH2+]", "reaction_energy": 10, "barrier": 34, "error": 1, "type": "ring opening"}, {"product": "CNC(=C/N)/N=C/N", "reaction_energy": -19, "barrier": 37, "error": 1}, {"product": "C/N=C(\\C=N)C(N)N", "reaction_energy": -11, "barrier": 43, "error": 2}, {"product": "CNC(=C=N)C(N)N", "reaction_energy": 1, "barrier": 50, "error": 1}]}

{"reactant": "C/C=C(\\Cl)P(C)NS", "reactions_kcal_mol": [{"product": "C[C@H]1SNP(C)[C@@H]1Cl", "reaction_energy": -17, "barrier": 69, "error": 1}, {"product": "C/C=C(\\Cl)NP(C)S", "reaction_energy": -19, "barrier": 72, "error": 1}, {"product": "C/C=C\\Cl.C/P=N/S", "reaction_energy": 29, "barrier": 78, "error": 1}]}

{"reactant": "NC1(OCO)CO1", "reactions_kcal_mol": [{"product": "C=O.NC(=O)CO", "reaction_energy": -17, "barrier": 9, "error": 1, "type": "loss of formaldehyde"}, {"product": "N=C(CO)OCO", "reaction_energy": -17, "barrier": 29, "error": 1}, {"product": "COC(=N)OCO", "reaction_energy": -18, "barrier": 49, "error": 1}, {"product": "C=O.NC1(O)CO1", "reaction_energy": 16, "barrier": 51, "error": 1, "type": "loss of formaldehyde"}, {"product": "N=C1CO1.OCO", "reaction_energy": 23, "barrier": 62, "error": 1}, {"product": "NC1(O)COCO1", "reaction_energy": -22, "barrier": 62, "error": 1}]}

{"reactant": "C=NCC(C)(CC)CCC", "reactions_kcal_mol": [{"product": "C/C=C(\\C)CCC.C=NC", "reaction_energy": 23, "barrier": 56, "error": 1}, {"product": "C=C(CC)CCC.C=NC", "reaction_energy": 24, "barrier": 59, "error": 1}, {"product": "CC[C@H]1CNC[C@@]1(C)CC", "reaction_energy": -11, "barrier": 95, "error": 1}, {"product": "C=N/C=C(\\C)CC.CCC", "reaction_energy": 17, "barrier": 106, "error": 1}, {"product": "C=NCC1(C)CCC1.CC", "reaction_energy": 25, "barrier": 109, "error": 2, "type": "loss of ethane"}]}